Easiest reactions found, calculated (gas phase, electronic energies; products apart; closed-shell steps only; ±2 kJ/mol)

Reactant: COC(Cl)(CN)CF
Product: COC(F)(CN)CCl
Barrier: 198 kJ/mol
Reaction energy: -16 kJ/mol

Reactant: COC(Cl)(CN)CF
Product: CO.NC/C(Cl)=C/F
Barrier: 327 kJ/mol
Reaction energy: 94 kJ/mol

Reactant: COC(Cl)(CN)CF
Product: CO.N/C=C(\Cl)CF
Barrier: 331 kJ/mol
Reaction energy: 59 kJ/mol

Reactant: COC(Cl)(CN)CF
Product: CO.NC/C(Cl)=C\F
Barrier: 336 kJ/mol
Reaction energy: 96 kJ/mol

Reactant: CCC1CSC(=O)OC1=O
Product: C=CCC.O=C=O.O=C=S
Barrier: 264 kJ/mol
Reaction energy: -6 kJ/mol

Reactant: CCC1CSC(=O)OC1=O
Product: CCC1=C(O)OC(=O)SC1
Barrier: 303 kJ/mol
Reaction energy: 71 kJ/mol

Reactant: CCC1CSC(=O)OC1=O
Product: C=C(CC)C(=O)OC(O)=S
Barrier: 333 kJ/mol
Reaction energy: 85 kJ/mol

Reactant: CCC1CSC(=O)OC1=O
Product: CCC(C=S)C(=O)OC=O
Barrier: 353 kJ/mol
Reaction energy: 99 kJ/mol

Reactant: CCC1CSC(=O)OC1=O
Product: C[C@@H]1[C@@H]2CS[C@@]1(O)OC2=O
Barrier: 357 kJ/mol
Reaction energy: 12 kJ/mol

Reactant: C=CCOC(C=C)c1ccccc1
Product: C=CC.C=CC(=O)c1ccccc1
Barrier: 178 kJ/mol
Reaction energy: -13 kJ/mol

Reactant: C=CCOC(C=C)c1ccccc1
Product: C/C=C\c1ccccc1.C=CC=O
Barrier: 194 kJ/mol
Reaction energy: -1 kJ/mol